Computed reactant, transition state and product (gas phase, no zero-point energy; ±0.6 kcal/mol)

CP(C)C/N=C/CC#N → C=NCCC#N.C=PC

20
reactant, positions in Å
C 0.949 -1.147 -0.747
N -0.124 -0.546 -1.047
C -1.345 -1.023 -0.436
C 2.263 -0.680 -1.314
C 3.217 -0.374 -0.246
N 3.946 -0.141 0.620
P -2.042 0.135 0.838
C -2.015 1.711 -0.101
C -0.558 0.374 1.890
H 0.977 -2.016 -0.080
H -2.105 -1.126 -1.210
H -1.219 -1.998 0.053
H 2.093 0.207 -1.922
H 2.697 -1.457 -1.945
H -2.764 1.677 -0.891
H -1.040 1.913 -0.541
H -2.283 2.519 0.579
H -0.792 1.113 2.654
H 0.309 0.716 1.325
H -0.310 -0.559 2.396

20
transition state, 45.3 kcal/mol above the reactant
C 0.836 -0.885 -0.345
N -0.267 -0.756 -1.160
C -1.369 -1.327 -0.673
C 2.105 -0.286 -0.938
C 3.127 -0.078 0.086
N 3.913 0.082 0.919
P -2.009 0.092 0.826
C -1.941 1.633 -0.175
C -0.586 0.229 1.764
H 1.002 -1.877 0.091
H -2.242 -1.312 -1.316
H -1.296 -2.211 -0.032
H 1.864 0.669 -1.402
H 2.512 -0.937 -1.711
H -2.610 1.547 -1.028
H -0.935 1.835 -0.535
H -2.279 2.461 0.447
H -0.088 1.185 1.883
H 0.508 -0.265 0.636
H -0.395 -0.502 2.540

20
product, 28.9 kcal/mol relative to the reactant
C 0.805 -0.630 -0.609
N -0.417 -0.615 -1.389
C -1.229 -1.568 -1.191
C 1.994 -0.463 -1.552
C 3.252 -0.406 -0.812
N 4.232 -0.366 -0.198
P -2.173 0.342 1.628
C -1.848 1.839 0.610
C -0.882 0.312 2.673
H 0.915 -1.543 -0.015
H -2.160 -1.588 -1.745
H -1.038 -2.376 -0.481
H 1.877 0.451 -2.133
H 2.036 -1.296 -2.254
H -1.595 1.530 -0.406
H -1.039 2.442 1.018
H -2.752 2.444 0.556
H -0.099 1.061 2.693
H 0.774 0.215 0.082
H -0.803 -0.488 3.397

Bond lengths, start to saddle to product (Å; atoms in order): C3–P7 1.86, 2.16, 3.53; C9–H19 1.09, 1.65, 3.08; C1–H19 2.86, 1.21, 1.09